Calculated reactions, lowest barriers found (gas phase, no zero-point energy; reactants and products apart; closed-shell steps only)

reaction, barrier, reaction energy (kcal/mol)
CBOC(C)(O)OCC>>CC[O+]1[BH-](C)OC1(C)O  9.9 ± 0.6  8.4 ± 0.6
CBOC(C)(O)OCC>>CB=O.CCOC(C)=O.[H][H]  34.5 ± 0.6  6.9 ± 0.6
CBOC(C)(O)OCC>>CBO.CCOC(C)=O  34.5 ± 0.6  -5.3 ± 0.6
CBOC(C)(O)OCC>>CBOC(C)=O.CCO  41.6 ± 0.6  5.8 ± 0.6
CBOC(C)(O)OCC>>CC[OH+][BH-](C)OC(C)=O  44.0 ± 0.6  -14.6 ± 0.7
N=C1C[C@@H](O)[SiH2][C@@H](Cl)[C@@H]1S>>Cl.N=C1CC(O)[SiH2]C=C1S  59.0 ± 0.7  8.0 ± 0.7
N=C1C[C@@H](O)[SiH2][C@@H](Cl)[C@@H]1S>>N=C1C=C[SiH2][C@@H](Cl)[C@@H]1S.O  63.6 ± 0.7  3.8 ± 0.7
N=C1C[C@@H](O)[SiH2][C@@H](Cl)[C@@H]1S>>Cl.N=C1C[C@@H](O)[SiH]=C[C@@H]1S  71.7 ± 0.8  34.1 ± 0.7
CC[C@@H]1OC(=O)[C@@H]1C>>C/C=C\CC.O=C=O  39.2 ± 0.3  -9.1 ± 0.3
CC[C@@H]1OC(=O)[C@@H]1C>>CC=C=O.CCC=O  57.0 ± 0.3  32.9 ± 0.3
CC[C@@H]1OC(=O)[C@@H]1C>>CCC(O)C(C)=C=O  81.0 ± 0.3  18.5 ± 0.3
C1=C2[CH-][NH+]12.C=C1CC1N=S>>C[C@@]1([C@]23C=[N+]2[CH-]3)C[C@H]1N=S  3.8 ± 2.1  -65.7 ± 2.1
C1=C2[CH-][NH+]12.C=C1CC1N=S>>S=N[C@@H]1C[C@H]1C[C@@]12C=[N+]1[CH-]2  5.1 ± 2.1  -66.9 ± 2.1
C1=C2[CH-][NH+]12.C=C1CC1N=S>>S=N[C@@H]1C[C@@H]1C[C@@]12C=[N+]1[CH-]2  5.5 ± 2.1  -64.6 ± 2.1
N/C=C1/C=CC(O)CO1>>N/C=C1\OC[C@@H]2C[C@H]1O2  66.8 ± 2.1  19.6 ± 0.6
FN1N2NN12.OC(F)C=S>>O[C@@H](F)[C@H]([S-])[NH+]1N2N(F)N21  15.6 ± 0.7  13.9 ± 0.7
FN1N2NN12.OC(F)C=S>>O[C@@H](F)[C@H]([S-])N(F)N1N=[NH+]1  33.0 ± 2.2  0.8 ± 2.1
C[C@@H]1CC[C@]1(C)C=O>>C=CCC/C(C)=C\O  42.6 ± 0.3  6.3 ± 0.3
C[C@@H]1CC[C@]1(C)C=O>>C=CC(C)/C(C)=C\O  60.2 ± 2.0  6.6 ± 0.3
C=C(O)C(N)C#CSS>>C=C(O)C(N)C=C=S=S  51.0 ± 0.6  5.2 ± 0.6
C=C(O)C(N)C#CSS>>C=C(O)C(N)=C=C=S.S  52.7 ± 0.7  2.2 ± 0.6
C=C(O)C(N)C#CSS>>C=C=O.NC=C=CSS  52.7 ± 0.6  14.3 ± 0.7
C=C(O)C(N)C#CSS>>C=C(O)/C(N)=C\[C]SS  54.7 ± 0.6  3.5 ± 0.7
C=C(O)C(N)C#CSS>>CC(=O)C(N)C#CSS  62.9 ± 0.6  -9.3 ± 0.6
C=C(O)C(N)C#CSS>>C[C@@]1(O)N[C@H]1C#CSS  74.6 ± 0.6  8.3 ± 0.6
C=C(O)C(N)C#CSS>>C=C1O/C(=C/SS)C1N  77.0 ± 0.8  -6.7 ± 0.6